[1,3] hydrogen shift, calculated (gas phase, no zero-point energy; closed-shell steps only; ±2 kJ/mol)

(reaction energy, barrier; kJ/mol)
- C[C@H]1CCN(O)[C@@H]1S → CC1CC[NH+](O)C1[S-]: +57, 123
- SCN1COCCO1 → [S-]C[NH+]1COCCO1: +101, 166
- C[C@H]1C=C=CN[C@H]1N → C[C@H]1C=C=C[N-][C@H]1[NH3+]: +127, 192
- CCCC1=NC(N)=CC1N → CCCC1=[NH+]C([NH-])=CC1N: +138, 236
- CCSC(=O)CCO → CCS/C(O)=C/CO: +78, 310
- O=C1C=C(F)CS1 → OC1=C=C(F)CS1: +223, 310